Computed activation energies (gas phase, electronic energies; relative to separate molecules; closed-shell steps only)

Reactant: CO[SiH2]CN
Product: CO[SiH-]C[NH3+]
Barrier: 245 ± 1 kJ/mol

Reactant: CO[SiH2]CN
Product: C1N[SiH2]1.CO
Barrier: 268 ± 2 kJ/mol

Reactant: CO[SiH2]CN
Product: CO[SiH](C)N
Barrier: 290 ± 2 kJ/mol

Reactant: CO[SiH2]CN
Product: CO[SiH]1CN1.[H][H]
Barrier: 295 ± 2 kJ/mol

Reactant: CO[SiH2]CN
Product: CNC[SiH2]O
Barrier: 313 ± 2 kJ/mol

Reactant: CO[SiH2]CN
Product: C=O.NC[SiH3]
Barrier: 326 ± 1 kJ/mol

Reactant: CO[SiH2]CN
Product: [CH2-]/[NH+]=[SiH]\OC.[H][H]
Barrier: 337 ± 2 kJ/mol

Reactant: CO[SiH2]CN
Product: NC[SiH]1CO1.[H][H]
Barrier: 364 ± 2 kJ/mol

Reactant: CO[SiH2]CN
Product: CO/[SiH]=C\N.[H][H]
Barrier: 368 ± 2 kJ/mol

Reactant: CO[SiH2]CN
Product: C.NC[SiH]=O
Barrier: 369 ± 2 kJ/mol

Reactant: CC(N)O[SiH3].FC1C=CN=C1
Product: C[C@@H](N)O[SiH2][C@H]1C=NC[C@H]1F
Barrier: 84 ± 3 kJ/mol

Reactant: CC(N)O[SiH3].FC1C=CN=C1
Product: C[C@@H](N)O[SiH2][C@@H]1N=CC[C@H]1F
Barrier: 109 ± 3 kJ/mol

Reactant: CC(N)O[SiH3].FC1C=CN=C1
Product: C[C@@H](N[C@H]1N=CC[C@H]1F)O[SiH3]
Barrier: 122 ± 3 kJ/mol

Reactant: CC(N)O[SiH3].FC1C=CN=C1
Product: C[C@@H](N)O[SiH2]N1C=C[C@@H](F)C1
Barrier: 146 ± 3 kJ/mol